Easiest reactions found, calculated (gas phase, electronic energies; reactants and products apart; machine-learned potential)

O=NC1(O)OCOC1=C=S

| product | barrier (kcal/mol) | reaction energy (kcal/mol) | kind |
|---|---|---|---|
| O=COC(=C=S)/C(O)=N\O | 42 ± 1 | -29 ± 1 |  |
| O=NC(=O)C(=C=S)OCO | 50 ± 1 | 1 ± 2 |  |
| O=NC1=C(C(O)=S)OCO1 | 54 ± 1 | -15 ± 1 | [1,3] shift of a group |
| O=NC(=O)OCOC=C=S | 64 ± 1 | 5 ± 1 |  |

CCC(OC)/C(F)=N\O

| product | barrier (kcal/mol) | reaction energy (kcal/mol) | kind |
|---|---|---|---|
| CC/C=C(/F)N=O.CO | 54 ± 1 | 32 ± 1 | loss of methanol |
| C=O.CC/C=C(\F)NO | 62 ± 1 | 22 ± 1 | loss of formaldehyde |
| CC.CO/C=C(\F)N=O | 75 ± 1 | 36 ± 1 | loss of ethane |
| CC.CO/C=C(/F)N=O | 84 ± 1 | 42 ± 1 | loss of ethane |

COS(=O)(=O)OC.O=[O+][O-]

| product | barrier (kcal/mol) | reaction energy (kcal/mol) | kind |
|---|---|---|---|
| COS(=O)(=O)OCOOO | 32 ± 2 | -47 ± 1 | addition |
| COS1(=O)(OC)OOOO1 | 65 ± 1 | 59 ± 1 | [3+2] cycloaddition |